Hydrogen shift: 12 computed examples (gas phase, electronic energies; closed-shell steps only; from a machine-learned potential, ±0.6 kcal/mol)

(reaction energy; kcal/mol)
CC1NC=C(C(=O)F)S1 → CC1N=C/C(=C(\[O-])F)[SH+]1: +32
C=C(CC[O-])c1ccco1 → C=C(CCO)c1[c-]cco1: +4
CCB1CCCS1 → CC[BH-]1CCC=[S+]1: +40
C=C(CC[O-])c1ccc(Cl)cc1 → C=C(CCO)c1[c-]cc(Cl)cc1: +7
[BH2-]1C2NNC[NH+]12 → [BH2-]1C2N[NH2+]CN12: +28
Nc1ccc(C(Cl)CC[SiH3])cc1 → N=C1C=CC(C(Cl)CC[SiH3])=CC1: +27
C=C1C=NBNC1 → C=C1C=N[BH2-][NH+]=C1: +24
C=C(CC[O-])c1ccc(C(F)(F)F)cc1 → C=C(CCO)c1[c-]cc(C(F)(F)F)cc1: +8
CB[C@H]1C=C(C)S[C@@H]1C → C/[BH-]=C1\C=C(C)[SH+]C1C: +41
CSN1CNCN1C → CSN1[CH-]NC[NH+]1C: +70
C=C(CC[O-])c1ccc(C#N)cc1 → C=C(CCO)c1[c-]cc(C#N)cc1: +7
C=C(CC[O-])c1cccs1 → C=C(CCO)c1[c-]ccs1: +3